Calculated reaction energies (electronic energies, gas phase; reactants and products apart; from a machine-learned potential, ±4 kJ/mol)

reaction, reaction energy (kJ/mol)
NC12CN1CS2.O=C(S)CCS >> O=C(CCS)NC12CN1CS2.S  -28
NC12CN1CS2.O=C(S)CCS >> O[C@@](S)(CCS)N[C@@]12CN1CS2  -17